Lowest calculated barriers found (electronic energies, gas phase; products apart; ±3 kJ/mol)

**C=C=C=C(Br)C(O)(Cl)OCC**

| product | barrier (kJ/mol) | reaction energy (kJ/mol) |
|---|---|---|
| C=C=C=C(Br)C(=O)OCC.Cl | 68 | -28 |
| C=C=C=C(Br)C(=O)Cl.CCO | 185 | +28 |
| C=CC#CBr.CCOC(=O)Cl | 202 | -11 |
| C=C.C=C=C=C(Br)C(O)(O)Cl | 279 | +86 |